Computed reactions, easiest found (gas phase, electronic energies; products apart; closed-shell steps only; machine-learned potential)

reactant: CCC1=C(C)N(C)CC=C1
product: CCC1=CC(C)CN=C1C
barrier: 58 ± 1 kcal/mol
reaction energy: -12 ± 1 kcal/mol

reactant: CCC1=C(C)N(C)CC=C1
product: C=C/C=C(CC)\C(C)=N\C
barrier: 66 ± 2 kcal/mol
reaction energy: 12 ± 1 kcal/mol

reactant: CCC1=C(C)N(C)CC=C1
product: C.C=C1C=CCN(C)C1=C
barrier: 77 ± 2 kcal/mol
reaction energy: 18 ± 1 kcal/mol

reactant: CCC1=C(C)N(C)CC=C1
product: C/C=C1/[C@H]2CCN(C)[C@@]12C
barrier: 107 ± 1 kcal/mol
reaction energy: 26 ± 1 kcal/mol